Loss of fluoromethane, calculated (gas phase, no zero-point energy; products apart; closed-shell steps only; from a machine-learned potential)

reaction energy, barrier in kcal/mol
C[C@@H]1CN[C@@](C)(CF)C1 | CF.C[C-]1CC(C)C=[NH+]1 | 54.8 ± 0.6 | 85.4 ± 0.6
C/C(=C(/N)CO)C(C)(O)CF | C/C(O)=C(\C)C(=N)CO.CF | 14.8 ± 0.8 | 67.1 ± 0.8
C[C@@H]1CN[C@@](C)(CF)C1 | CC1=CC(C)CN1.CF | 21.7 ± 0.6 | 91.5 ± 0.6
CC(C)CN(C)CF | C=NCC(C)C.CF | 20.9 ± 0.6 | 90.7 ± 2.1
NOC1(CF)C=CCC=C1 | CF.NOc1ccccc1 | -10.2 ± 0.7 | 65.1 ± 0.7